Easiest calculated reactions found for CN(C)CO, by partner (gas phase, electronic energies; reactants and products apart; closed-shell steps only; machine-learned potential, ±0.6 kcal/mol)

- formonitrile oxide → C[N+](C)(/C=N\[O-])CO (barrier 16.0 kcal/mol, reaction energy -5.6 kcal/mol)
- ammonia → C=O.CNC.N (barrier 21.4 kcal/mol, reaction energy 19.8 kcal/mol)
- phosphine → CN(C)CP.O (barrier 48.6 kcal/mol, reaction energy -7.1 kcal/mol)
- vinyl alcohol → CN(C)COCCO (barrier 64.1 kcal/mol, reaction energy -11.6 kcal/mol)
- hydroxylamine → CNC.NOCO (barrier 70.6 kcal/mol, reaction energy 1.2 kcal/mol)
- trimethylphosphine → C.CN(C)COP(C)C (barrier 73.0 kcal/mol, reaction energy -11.7 kcal/mol)
- hydrogen cyanide → CN(C)/C=N\CO (barrier 73.7 kcal/mol, reaction energy -8.4 kcal/mol)
- ethanol → C=NC.C=O.CC.O (barrier 82.9 kcal/mol, reaction energy 24.7 kcal/mol)